Computed reactant, transition state and product (gas phase, electronic energies; ±2 kJ/mol)

C=C=NC(C)(C)O → CC#N.CC(C)=O (loss of acetone)

Start (Å)
C 0.17 2.86 0.89
C 0.50 1.67 0.47
N 0.88 0.57 0.09
C -0.08 -0.49 -0.28
C 0.33 -1.03 -1.63
C -0.01 -1.55 0.81
O -1.39 -0.01 -0.43
H 0.04 3.67 0.19
H 0.04 3.04 1.95
H 1.35 -1.41 -1.59
H -0.35 -1.84 -1.92
H 0.27 -0.24 -2.37
H -0.66 -2.38 0.55
H -0.34 -1.12 1.76
H 1.01 -1.90 0.93
H -1.68 0.39 0.40

Saddle point (Å), 95 kJ/mol above the start
C -0.30 2.40 0.76
C 0.78 1.58 0.54
N 1.35 0.59 0.23
C -0.16 -0.55 -0.26
C 0.32 -0.93 -1.63
C 0.02 -1.56 0.85
O -1.24 0.17 -0.21
H -0.44 3.22 0.06
H -0.57 2.60 1.78
H 1.31 -1.36 -1.59
H -0.38 -1.66 -2.04
H 0.31 -0.05 -2.27
H -0.70 -2.36 0.69
H -0.19 -1.10 1.81
H 1.02 -1.97 0.85
H -1.05 1.20 0.25

Product (Å), -98 kJ/mol from the start
C 0.24 2.60 0.86
C 1.21 1.55 0.60
N 1.97 0.70 0.39
C -0.74 -0.84 -0.40
C -0.08 -1.10 -1.72
C -0.40 -1.78 0.72
O -1.49 0.10 -0.23
H 0.45 3.46 0.23
H 0.28 2.90 1.90
H 1.00 -1.03 -1.59
H -0.30 -2.12 -2.06
H -0.41 -0.38 -2.46
H -0.64 -2.81 0.44
H -0.94 -1.50 1.62
H 0.68 -1.73 0.91
H -0.75 2.22 0.62

Changing bonds at start, saddle and product (Å; atoms numbered as listed): N3–C4 1.48, 1.96, 3.21; O7–H16 0.96, 1.14, 2.39; C1–H16 3.12, 1.50, 1.09